Loss of ammonia, calculated barrier (gas phase, electronic energies; closed-shell steps only; ±0.6 kcal/mol)

barrier in kcal/mol
CCC(=C=S)C(C)CN>>C=C(C)C(=C=S)CC.N  71
CCN(C)CC(C)N>>C/C=C/N(C)CC.N  77
NC1CCC=C1O[SiH3]>>N.[SiH3]OC1=CCC=C1  64
N[C@H](O)[C@]1(C#CO)CNP1>>N.O=CC1(C#CO)CNP1  39
N=C(ON)C1(NCN)[BH2-][OH+]C1>>C=NC1(C(=N)ON)[BH2-][OH+]C1.N  55
C=C(C)C(CC)CCN>>C=CC(CC)C(=C)C.N  75
C=C(C)C1(N)C=COP1>>C=C(C)c1ccop1.N  44
C=C=N[C@]1([C@H](C)N)C[C@@H]1C>>C=C=N[C@]1(C=C)C[C@@H]1C.N  71
NC(N)O>>N.NC=O  41
CCN(N)CCBr>>CC/N=C/CBr.N  65
C=C[C@H](C)[C@H](N)SCCSN>>C=C/C(C)=C/SCCSN.N  69
NC(O)C(Cl)=C=C=CS>>N.O=CC(Cl)=C=C=CS  41